Calculated reactions (gas phase, electronic energies; products apart; from a machine-learned potential)

C[C@H](O)[C@@H](C)[N:3]1[CH2:2][C@@H:1](C)[O:4]1>>C[C@H](O)[C@@H](C)[N:3]=[CH2:2].C[CH:1]=[O:4]
broken C1–C2, N3–O4
ΔE -25.9 ± 0.7 kcal/mol; activation energy 46.6 ± 2.1 kcal/mol